Computed reactant, transition state and product (gas phase, electronic energies; from a machine-learned potential, ±0.5 kcal/mol)

C[Si@@]12C[C@@H]1N2 → C=C/[NH+]=[Si-]\C

Start (Å)
C -0.35 0.81 -1.45
Si -1.22 -0.22 -0.06
C -0.06 0.19 1.64
C 0.69 -0.59 0.75
N 0.00 -1.67 0.27
H -0.02 1.79 -1.09
H -1.09 1.00 -2.23
H 0.50 0.31 -1.91
H -0.65 -0.32 2.39
H 0.29 1.18 1.89
H 1.57 -0.20 0.26
H 0.47 -2.11 -0.52

Saddle point (Å), 6 kcal/mol above the start
C -0.64 0.76 -1.52
Si -1.40 -0.54 -0.35
C 0.32 0.26 1.76
C 0.82 -0.52 0.78
N 0.02 -1.49 0.21
H -0.32 1.67 -1.01
H -1.42 1.06 -2.23
H 0.21 0.37 -2.08
H -0.61 -0.00 2.25
H 0.86 1.13 2.11
H 1.81 -0.33 0.37
H 0.48 -2.20 -0.34

Product (Å), -12 kcal/mol from the start
C -1.39 0.80 -0.91
Si -1.43 -1.08 -0.73
C 1.17 0.53 1.01
C 1.20 -0.68 0.46
N 0.08 -1.42 0.04
H -1.80 1.27 -0.00
H -2.06 1.08 -1.73
H -0.40 1.21 -1.09
H 0.25 1.04 1.23
H 2.10 1.02 1.27
H 2.15 -1.17 0.29
H 0.26 -2.41 0.10

Changing bonds at start, saddle and product (Å; atoms numbered as listed): Si2–C3 2.10, 2.83, 3.52; Si2–C4 2.11, 2.50, 2.91